Calculated reactions, lowest barriers found (gas phase, no zero-point energy; relative to separate molecules; products apart, ions in contact; closed-shell steps only; machine-learned potential)

# C/C=N\C/C(C)=C\C

| product | barrier (kJ/mol) | reaction energy (kJ/mol) | kind |
|---|---|---|---|
| C=CC1(C)CN1CC | 195 ± 3 | 61 ± 2 |  |
| C=CN1CC1(C)CC | 197 ± 3 | 49 ± 2 |  |
| C=C1CN[C@@H](C)[C@H]1C | 266 ± 9 | -48 ± 2 |  |
| C[C@@H]1[C@@H](C)C=N[C@@H]1C | 325 ± 2 | -92 ± 2 |  |

# ClC1CNCCN1

| product | barrier (kJ/mol) | reaction energy (kJ/mol) | kind |
|---|---|---|---|
| C1=NCCNC1.Cl | 93 ± 2 | 83 ± 2 | loss of hydrogen chloride |
| C1C[NH+]2CC2N1.[Cl-] | 232 ± 2 | 168 ± 2 | loss of chloride |
| Cl[C-]1C[NH2+]CCN1 | 321 ± 2 | 303 ± 2 | hydrogen shift |
| ClC1[CH-]NCC[NH2+]1 | 339 ± 2 | 318 ± 2 | hydrogen shift |
| C[C@@H]1NC[C@@H](Cl)N1 | 490 ± 3 | 0 ± 2 |  |
| ClCC1NCCN1 | 550 ± 2 | 25 ± 2 |  |

# COC[C@@H](C)[C@@H](C)OC

| product | barrier (kJ/mol) | reaction energy (kJ/mol) | kind |
|---|---|---|---|
| C=O.COC(C)C(C)C | 370 ± 9 | 39 ± 2 | loss of formaldehyde |
| C.COC/C=C(\C)OC | 400 ± 9 | 69 ± 2 | loss of methane |

# C#CC(C)[SiH3].CC1(S)NN1

| product | barrier (kJ/mol) | reaction energy (kJ/mol) | kind |
|---|---|---|---|
| C/C=C(\[SiH3])CSC1(C)NN1 | 199 ± 9 | -147 ± 3 |  |
| C=C(SC1(C)NN1)C(C)[SiH3] | 201 ± 3 | -152 ± 3 | addition |